Computed reactions and their energies (gas phase, no zero-point energy; from a machine-learned potential, ±0.7 kcal/mol)

**CC#C\C=C/C=C\C=C/N**

| product | reaction energy (kcal/mol) |
|---|---|
| CC#C/C=C\C/C=C\C=N | 5.4 |
| CC1=C=CC=CC1/C=C\N | 20.0 |
| CC#C/C=C\C=C/C[C]N | 37.2 |